Isomers, calculated energies in kcal/mol (electronic energies, gas phase; best shapes found; ±0.6 kcal/mol)

CC[N+](C)(C)CCCl  0.0
CC[Cl+]CCN(C)C  47.3
CCN(C)CC[Cl+]C  51.3

---

C=C1CSS/C1=C(/C)N  0.0
C=C1CSS/C1=C(\C)N  0.1
C=C(CS)C(=S)C(C)=N  16.3